Calculated reaction energies (electronic energies, gas phase; relative to the pair in contact; products in contact; from a machine-learned potential, ±0.6 kcal/mol)

N#C[CH2-:2].[N-]=[N+]=NC(=O)[CH3:1] → N#C[CH3:2].[N-]=[N+]=NC([O-])=[CH2:1] (hydrogen transfer between molecules): broken C1-H3; formed H3-C2; reaction energy -19.1 kcal/mol

CC(=O)N=[N+:1]=[N-].N#C[CH2-:2] → C/C([O-])=N/[N+:1](=[N-])[CH2:2]C#N (addition): formed N1-C2; reaction energy -6.0 kcal/mol

C[C:1](=O)[N:2]=[N+]=[N-].[CH2-]C#[N:3] → C=C=[N:3][C:1](C)=O.[N-]=[N+]=[N-:2] (substitution at carbon): broken C1-N2; formed C1-N3; reaction energy -6.9 kcal/mol

CC(=O)[N:1]=[N+]=[N-:2].[CH2-][C:3]#[N:4] → C=[C:3]1[N:2]=N[N:1](C(C)=O)[N-:4]1 ([3+2] cycloaddition): formed N1-N4, N2-C3; reaction energy -14.2 kcal/mol

* * *

C[Si](C)(C)C[C:1](=O)[N:2]=[N+]=[N-].[O-]P(O)(=[O:3])[OH:4] → C[Si](C)(C)C[C:1](=O)[O:3]P([O-])(O)=[O:4].[N-]=[N+]=[NH:2] (exchange): broken C1-N2, O4-H5; formed C1-O3, N2-H5; reaction energy -7.5 kcal/mol

* * *

CS(=O)C[C:1](=O)[N:2]=[N+]=[N-].[O-]P(O)(=[O:3])[OH:4] → CS(=O)C[C:1](=O)[O:3]P([O-])(O)=[O:4].[N-]=[N+]=[NH:2] (exchange): broken C1-N2, O4-H5; formed C1-O3, N2-H5; reaction energy -13.3 kcal/mol